Computed barriers and reaction energies (gas phase, no zero-point energy; reactants and products apart; from a machine-learned potential)

reactant: CC(=C=N)C(N)[NH:1]N[SH:2]
product: CC(=C=N)C(N)[NH2+:1]N[S-:2]
bonds: broken S2-H3; formed N1-H3
barrier: 131 ± 3 kJ/mol
reaction energy: 96 ± 3 kJ/mol

reactant: C[C:1](C(N)NN[SH:3])=[C:2]=N
product: C[C@H:1]1[C@@H](N)NN[S:3][C:2]1=N
bonds: broken S3-H4; formed C1-H4, C2-S3
barrier: 220 ± 3 kJ/mol
reaction energy: -131 ± 3 kJ/mol

reactant: CC(=C=N)[CH:1]([NH2:2])[NH:3]NS
product: CC(=C=N)/[CH:1]=[N:3]/NS.[NH3:2]
bonds: broken C1-N2, N3-H4; formed N2-H4
barrier: 222 ± 3 kJ/mol
reaction energy: 23 ± 3 kJ/mol

reactant: CC(=C=N)[CH:1]([NH2:2])[NH:3]NS
product: CC(=C=N)/[CH:1]=[N:3]\NS.[NH3:2]
bonds: broken C1-N2, N3-H4; formed N2-H4
barrier: 244 ± 3 kJ/mol
reaction energy: 29 ± 3 kJ/mol

reactant: CC(=C=N)[CH:1]([NH2:2])[NH:3]NS
product: CC(=C=N)[CH:1]=[NH:2].SN[NH2:3]
bonds: broken C1-N3, N2-H4; formed N3-H4
barrier: 261 ± 3 kJ/mol
reaction energy: 58 ± 3 kJ/mol

reactant: C1=[C:1]2C(CO1)[O:2]2.OC1=[CH:3][BH:4]1
product: OC1=[CH:3][C:1]2=COCC2[O:2][BH:4]1
bonds: broken C1-O2, C3-B4; formed C1-C3, O2-B4
barrier: 43 ± 3 kJ/mol
reaction energy: -637 ± 3 kJ/mol

reactant: C/C(=C(\Cl)[O:2][C:3]#[N:4])[OH:1]
product: CC(C(Cl)=[O:2])=[O:1].[C-:3]#[NH+:4]
bonds: broken O1-H5, O2-C3; formed N4-H5
barrier: 187 ± 2 kJ/mol
reaction energy: -18 ± 2 kJ/mol

reactant: C/C(=C(\Cl)O[C:2]#[N:3])[OH:1]
product: Cc1c(Cl)o[c:2](=[NH:3])[o:1]1
bonds: broken O1-H4; formed O1-C2, N3-H4
barrier: 187 ± 2 kJ/mol
reaction energy: -92 ± 2 kJ/mol

reactant: C/C(=C(\Cl)[O:2][C:3]#N)[OH:1]
product: CC(C(Cl)=[O:2])=[O:1].N#[CH:3]
bonds: broken O1-H4, O2-C3; formed C3-H4
barrier: 208 ± 9 kJ/mol
reaction energy: -81 ± 2 kJ/mol

reactant: C/[C:1](O)=C(\Cl)[O:2][C:3]#N
product: C[C:1](O)(C(Cl)=[O:2])[C:3]#N
bonds: broken O2-C3; formed C1-C3
barrier: 274 ± 2 kJ/mol
reaction energy: -142 ± 2 kJ/mol

reactant: C/C(O)=[C:1](\Cl)[O:2]C#[N:3]
product: C/C(O)=[C:1](\Cl)[N:3]=C=[O:2]
bonds: broken C1-O2; formed C1-N3
barrier: 281 ± 9 kJ/mol
reaction energy: -146 ± 2 kJ/mol

reactant: N#CO/C(Cl)=[C:2](/[CH3:1])[OH:3]
product: N#COC(Cl)=[C:2]=[O:3].[CH4:1]
bonds: broken C1-C2, O3-H4; formed C1-H4
barrier: 404 ± 2 kJ/mol
reaction energy: 136 ± 2 kJ/mol